Isomers, calculated energies in kJ/mol (electronic energies, gas phase; best shapes found; from a machine-learned potential, ±3 kJ/mol)

| isomer | energy |
|---|---|
| CC(CO)NCCN | 0 |
| CC(N)COCCN | 16 |
| CC([NH3+])[CH-]OCCN | 283 |

| isomer | energy |
|---|---|
| O=NC(O)=C=S | 0 |
| [O-]/C(C#[S+])=N\O | 22 |
| S=CC1=NOO1 | 178 |

| isomer | energy |
|---|---|
| O=C1CCC(=S)S1 | 0 |
| O=C1CC=C(S)S1 | 32 |
| S=C1CCC(=S)O1 | 57 |
| OC1=CCC(=S)S1 | 73 |
| O=C(S)CC=C=S | 123 |
| O=C=CCC(=S)S | 130 |

| isomer | energy |
|---|---|
| C=C(C#N)CC([O-])S(C)(=O)=O | 0 |
| C=C(C#N)CC(OC)S(=O)[O-] | 6 |
| CS(=O)(=O)C1C[C-](C#N)CO1 | 50 |
| C=C(C#N)CC(O)S(=C)(=O)[O-] | 51 |
| C=C(C#N)[CH-]C(O)S(C)(=O)=O | 58 |
| C=C(C#N)CC(O)=S(C)(=O)[O-] | 105 |

| isomer | energy |
|---|---|
| C[C@@H](C[C@@H](O)Cl)C(F)(F)F | 0 |
| COC(Cl)CCC(F)(F)F | 38 |
| COC(CCl)CC(F)(F)F | 66 |
| COC(Cl)CC(F)(F)CF | 106 |

| isomer | energy |
|---|---|
| CN(C)C(Cl)CCC#N | 0 |
| CN(C)C(Cl)CC=C=N | 117 |
| CN(C)C1(Cl)CC[C]N1 | 164 |

| isomer | energy |
|---|---|
| C=C(C)C(Cl)CC[Si](C)(C)C | 0 |
| C[Si](C)(C)CC[C@@H]1CC[C@H]1Cl | 19 |
| C[Si](C)(C)CCC(Cl)C1CC1 | 32 |

| isomer | energy |
|---|---|
| F[C@@]12CC[C@@H]([C]N1CCBr)C2 | 0 |
| C#CCCC/C(F)=N\CCBr | 7 |
| C#CN(CCBr)C1(F)CCC1 | 71 |

| isomer | energy |
|---|---|
| C=C(C#N)CC([O-])[SiH3] | 0 |
| N#C[C-]1COC([SiH3])C1 | 5 |
| C=C(C#N)[CH-]C(O)[SiH3] | 9 |
| [CH-]=C(C#N)CC(O)[SiH3] | 48 |

| isomer | energy |
|---|---|
| C=N[C@@]1(C)C=CO[C@@]1(O)C=N | 0 |
| C=NC(C)(CC=O)C(=O)C=N | 3 |
| C=NC(C)(CC=O)C(O)=C=N | 96 |